Easiest reactions found, calculated (gas phase, electronic energies; products apart; closed-shell steps only; from a machine-learned potential)

Reactions of C=C([SiH3])C(N)(CC)CC
- C=C[SiH3].CCC(=N)CC: activation energy 75.2 ± 2.1 kcal/mol; ΔE = +16.8 ± 0.6 kcal/mol
- C=C([SiH3])/C(=C\C)CC.N: activation energy 76.4 ± 0.7 kcal/mol; ΔE = +14.1 ± 0.6 kcal/mol
- CC[C@@]1(N)CCC[C@@H]1[SiH3]: activation energy 96.3 ± 0.7 kcal/mol; ΔE = -14.4 ± 0.6 kcal/mol
- CC[C@@]1(N)CC[C@@]1(C)[SiH3]: activation energy 97.9 ± 0.7 kcal/mol; ΔE = +3.9 ± 0.6 kcal/mol
- C=C([SiH3])C(=N)CC.CC: activation energy 99.1 ± 0.6 kcal/mol; ΔE = +12.4 ± 0.6 kcal/mol

---

Reactions of C=C1C(C)=NCOC1ON
- CC1=COCN=C1C.N=O: activation energy 46.6 ± 0.7 kcal/mol; ΔE = +26.5 ± 0.7 kcal/mol
- CC1=C(C)C(ON)OC=N1: activation energy 57.4 ± 0.7 kcal/mol; ΔE = -9.7 ± 0.7 kcal/mol
- C=C(C(=O)ON)/C(C)=N\C: activation energy 71.2 ± 0.7 kcal/mol; ΔE = -6.7 ± 0.7 kcal/mol
- C=C1C(=O)OCN=C1C.N: activation energy 74.3 ± 0.7 kcal/mol; ΔE = -45.6 ± 0.7 kcal/mol
- C=NC(C)C(=C)C(=O)ON: activation energy 85.1 ± 0.7 kcal/mol; ΔE = -4.7 ± 0.7 kcal/mol